Calculated reaction path (gas phase, no zero-point energy; ±0.6 kcal/mol)

O=C(F)[C@@]12C[C@@H](C=N1)S2 → O=C(F)C1=N[C@H]2S[C@H]2C1 ([1,3] shift of a group)

Start (Å)
O -0.979 1.008 2.552
C 0.027 0.778 1.974
F 1.223 1.041 2.509
C 0.158 0.164 0.622
C -1.056 -0.334 -0.177
C 0.015 -1.001 -1.079
C 0.800 0.259 -1.421
N 0.892 0.999 -0.381
S 0.928 -1.523 0.459
H -1.647 0.455 -0.642
H -1.667 -1.045 0.368
H -0.211 -1.742 -1.834
H 1.211 0.533 -2.382

Saddle point (Å), 21.5 kcal/mol above the start
O -1.072 0.913 2.585
C -0.094 1.012 1.917
F 0.993 1.645 2.344
C 0.054 0.459 0.556
C -1.029 -0.344 -0.133
C -0.035 -1.020 -1.051
C 0.929 0.082 -1.322
N 0.977 0.938 -0.317
S 1.035 -1.917 0.160
H -1.730 0.325 -0.644
H -1.560 -1.026 0.519
H -0.369 -1.637 -1.877
H 1.594 0.160 -2.169

Product (Å), -22.8 kcal/mol from the start
O -1.410 1.323 2.297
C -0.368 1.390 1.734
F 0.572 2.257 2.096
C 0.018 0.550 0.573
C -0.938 -0.469 0.005
C -0.072 -1.099 -1.063
C 1.207 -0.332 -1.044
N 1.159 0.657 0.007
S 1.361 -2.041 -0.469
H -1.811 0.029 -0.423
H -1.291 -1.163 0.766
H -0.508 -1.443 -1.989
H 1.773 -0.068 -1.923

Bond lengths, start to saddle to product (Å; atoms in order): C4-S9 1.86, 2.60, 3.10; C7-S9 2.59, 2.49, 1.81


CN(O)C(O)(O)Br → C[N+](O)=C(O)O.[Br-] (dissociation)

Start (Å)
C -0.130 -1.045 -1.247
N 0.433 0.096 -0.554
O 1.730 -0.275 -0.132
C -0.305 0.597 0.528
O -1.551 0.937 0.074
O 0.410 1.618 1.096
Br -0.600 -0.793 2.040
H -1.142 -0.801 -1.551
H -0.132 -1.927 -0.601
H 0.484 -1.232 -2.122
H 2.209 0.559 -0.123
H -2.169 0.861 0.805
H 0.150 1.702 2.016

Saddle point (Å), 2.4 kcal/mol above the start
C -0.143 -1.085 -1.271
N 0.427 0.030 -0.552
O 1.780 -0.164 -0.325
C -0.251 0.724 0.347
O -1.521 0.993 0.020
O 0.495 1.646 0.986
Br -0.738 -0.654 2.297
H -1.160 -0.833 -1.541
H -0.123 -1.961 -0.622
H 0.458 -1.250 -2.160
H 2.000 0.495 0.351
H -2.057 0.732 0.785
H 0.218 1.624 1.914

Product (Å), -16.3 kcal/mol from the start
C -0.048 -0.670 -1.830
N 0.508 -0.155 -0.605
O 1.886 -0.007 -0.644
C -0.139 0.177 0.485
O -1.422 0.040 0.514
O 0.570 0.627 1.468
Br -1.701 1.075 3.299
H -1.121 -0.752 -1.699
H 0.385 -1.645 -2.037
H 0.183 0.017 -2.641
H 2.111 0.373 0.219
H -1.759 0.352 1.436
H -0.065 0.862 2.263

Bond lengths, start to saddle to product (Å; atoms in order): C4-Br7 2.07, 2.44, 3.34